Calculated relative energies of isomers, kcal/mol (gas phase, electronic energies; best shapes found; ±0.5 kcal/mol)

CNC(=O)CC=O  0.0
CNC(=O)/C=C/O  6.0
C/N=C(O)\C=C\O  19.1
CNC(O)=C=CO  48.6

C=CCC1CCC(=C)N1  0.0
C=C[C-]1CC(C)CC=[NH+]1  16.8
C[C@H]1CC2=CC[C@@H](C1)N2  17.2
C[C@H]1CC2=N[C@@H](CC2)C1  25.9
C[C@H]1C=C2[CH-]C[C@@H](C1)[NH2+]2  78.3

CC(=O)C(C)(Br)ON  0.0
C[C@]1(O)NO[C@]1(C)Br  9.4
C=C(O)C(C)(Br)ON  11.7

NC1CNCOC1  0.0
NCC1CNCO1  0.6
C=C(N)CNCO  2.6
C=NCC(N)CO  7.1
CNCOCC=N  15.7